Computed reactions and their energies (electronic energies, gas phase; products apart; from a machine-learned potential, ±0.018 eV)

Start: O=C1CCC1[SiH3]

| product | reaction energy (eV) | kind |
|---|---|---|
| [SiH3]OC1=CCC1 | -0.24 | [1,3] shift of a group |
| C=C.O=C=C[SiH3] | 0.85 | retro-[2+2] cycloaddition |
| C=C=O.C=C[SiH3] | 1.17 | retro-[2+2] cycloaddition |
| [OH+]=C1CCC1[SiH2-] | 2.04 | [1,4] hydrogen shift |
| O=CCCC=[SiH2] | 1.04 |  |
| OC1=C([SiH3])CC1 | 0.51 | [1,3] hydrogen shift |
| O=C=CCC[SiH3] | 0.20 |  |
| OC1=CCC1[SiH3] | 0.69 |  |